Calculated reactions (electronic energies, gas phase; reactants and products apart)

C=C1OC(=O)C(=[S:2])[NH:1]1>>C=C1OC(=O)C([SH:2])=[N:1]1
broken N1–H3; formed S2–H3
reaction energy 7 ± 2 kJ/mol   activation energy 178 ± 2 kJ/mol

O=C1OC(=[CH2:1])[NH:2]C1=S>>O=C1OC([CH3:1])=[N:2]C1=S
broken N2–H3; formed C1–H3
reaction energy -3 ± 2 kJ/mol   activation energy 297 ± 2 kJ/mol

C=[C:1]1[NH:2]C(=S)C(=O)[O:3]1>>C=[C:1]=[N:2]C(=S)C(=O)[OH:3]
broken C1–O3, N2–H4; formed O3–H4
reaction energy 124 ± 2 kJ/mol   activation energy 322 ± 2 kJ/mol

O=C1C(=S)N[C:2](=[CH2:1])[O:3]1>>O=C(C(=S)N[C:2]#[CH:1])[OH:3]
broken C1–H4, C2–O3; formed O3–H4
reaction energy 145 ± 2 kJ/mol   activation energy 343 ± 2 kJ/mol

O=C1OC(=[CH2:1])[NH:2][C:3]1=S>>O=C1OC(=[NH:2])[CH2:1][C:3]1=S
broken N2–C3; formed C1–C3
reaction energy 15 ± 2 kJ/mol   activation energy 344 ± 2 kJ/mol

C[C:1]1=C([N:2](C)[CH:3]=[NH:4])CC=CC1>>C[CH:1]1CC=CC/C1=[N:2]\C.[CH:3]#[N:4]
broken N2–C3, N4–H5; formed C1–H5
reaction energy 61 ± 3 kJ/mol   activation energy 200 ± 3 kJ/mol

CC1=[C:1](N(C)C=N)C[CH:2]=[CH:3][CH2:4]1>>CC1=[CH:4][CH2:3][C@@H:2]2C[C@:1]12N(C)C=N
broken C4–H5; formed C1–C2, C3–H5
reaction energy 41 ± 3 kJ/mol   activation energy 283 ± 3 kJ/mol

CCC(=C=O)C1=NC=[CH:1]C[CH2:2]1>>CCC(=C=O)C1=[CH:2]C[CH2:1]C=N1
broken C2–H3; formed C1–H3
reaction energy 16 ± 3 kJ/mol   activation energy 201 ± 3 kJ/mol

CCC(=C=O)[C:1]1=NC=C[CH2:2]C1>>CCC(=C=O)[CH:1]1C[CH:2]=CC=N1
broken C2–H3; formed C1–H3
reaction energy 42 ± 3 kJ/mol   activation energy 211 ± 3 kJ/mol

CCC(=[C:1]=[O:2])[C:3]1=NC=[CH:4]CC1>>CCC1=[C:1]2[O:2][C@@H:4]3C=N[C@:3]12CC3
formed C1–C3, O2–C4
reaction energy 273 ± 3 kJ/mol   activation energy 324 ± 3 kJ/mol

BrC(Br)C[PH2:1].F[C:3](CBr)=[CH2:2]>>F[C:3](CBr)([PH:1]CC(Br)Br)[CH3:2]
broken P1–H4; formed P1–C3, H4–C2
reaction energy -108 ± 3 kJ/mol   activation energy 181 ± 3 kJ/mol

BrC(Br)C[PH2:1].F[C:3](CBr)=[CH2:2]>>F[CH:3](CBr)[CH2:2][PH:1]CC(Br)Br
broken P1–H4; formed P1–C2, H4–C3
reaction energy -114 ± 3 kJ/mol   activation energy 209 ± 3 kJ/mol

F[C:3](CBr)=[CH2:2].PC[CH:1](Br)Br>>F[C:3](CBr)([C:1](Br)(Br)CP)[CH3:2]
broken C1–H4; formed C1–C3, H4–C2
reaction energy -92 ± 3 kJ/mol   activation energy 344 ± 3 kJ/mol

C[N:1]1S[CH:2]1F>>C/[N:1]=[S+]/[CH-:2]F
broken N1–C2
reaction energy 106 ± 1 kJ/mol   activation energy 180 ± 1 kJ/mol

C[N:1]1[S:2][CH:3]1F>>C/[N:1]=[C:3](/F)[SH:2]
broken N1–S2, C3–H4; formed S2–H4
reaction energy -94 ± 2 kJ/mol   activation energy 183 ± 9 kJ/mol

C[N:1]1[S:2][CH:3]1F>>C/[N:1]=[C:3](\F)[SH:2]
broken N1–S2, C3–H4; formed S2–H4
reaction energy -94 ± 2 kJ/mol   activation energy 191 ± 8 kJ/mol

FC1[N:2]([CH3:1])[S:3]1>>FC([N:2]=[CH2:1])[SH:3]
broken C1–H4, N2–S3; formed S3–H4
reaction energy -62 ± 1 kJ/mol   activation energy 203 ± 8 kJ/mol

C[C@H](N(N)[SiH2]O)[C@H:3](C=[O:4])[S:2][CH3:1]>>CC(N(N)[SiH2]O)/[CH:3]=C/[OH:4].[CH2:1]=[S:2]
broken C1–H5, S2–C3; formed O4–H5
reaction energy 169 ± 3 kJ/mol   activation energy 206 ± 3 kJ/mol

CS[C@H]([C@H](C)N([SiH2]O)[NH2:3])[CH:1]=[O:2]>>CS[C@@H]1[C@H](C)N([SiH2]O)[NH:3][C@H:1]1[OH:2]
broken N3–H4; formed C1–N3, O2–H4
reaction energy -22 ± 3 kJ/mol   activation energy 252 ± 3 kJ/mol

CS[C@@H:1](C=[O:2])[C@H](C)N(N)[SiH2]O>>CS/[C:1](=C/[OH:2])C(C)N(N)[SiH2]O
broken C1–H3; formed O2–H3
reaction energy 19 ± 3 kJ/mol   activation energy 283 ± 3 kJ/mol

CS[C:3](C)([O:2]C#[C:1]C)[CH2:4]Cl>>CS/[C:3](C)=[CH:4]/Cl.C[CH:1]=C=[O:2]
broken O2–C3, C4–H5; formed C1–H5
reaction energy -53 ± 3 kJ/mol   activation energy 128 ± 3 kJ/mol

SN1COC[C:2]1(C#[N:1])[CH2:3][OH:4]>>SN1COC[C:2]1=C=[NH:1].[CH2:3]=[O:4]
broken C2–C3, O4–H5; formed N1–H5
reaction energy 217 ± 3 kJ/mol   activation energy 230 ± 3 kJ/mol

N#C[C:1]1([CH2:2]O)COC[N:3]1S>>N#C/[C:1](COC[NH:3]S)=[CH:2]\O
broken C1–N3, C2–H4; formed N3–H4
reaction energy 17 ± 3 kJ/mol   activation energy 320 ± 3 kJ/mol

OC[C:2]1(C#[N:1])CO[CH2:3][N:4]1S>>OC[C:2](=C=[NH:1])CO/[CH:3]=[N:4]\S
broken C2–N4, C3–H5; formed N1–H5
reaction energy 96 ± 3 kJ/mol   activation energy 355 ± 3 kJ/mol

N#C[C:1]1([CH2:2][OH:3])COCN1S>>N#C[CH:1]1COCN1S.[CH2:2]=[O:3]
broken C1–C2, O3–H4; formed C1–H4
reaction energy 100 ± 3 kJ/mol   activation energy 378 ± 3 kJ/mol